Computed reactions, easiest found (gas phase, no zero-point energy; products apart, ions in contact; closed-shell steps only)

{
  "reactant": "FC1BCCO1",
  "reactions_kcal_mol": [
    {
      "product": "F[BH-]1C=[O+]CC1",
      "barrier": 2.8,
      "reaction_energy": -13.4,
      "error": 0.4,
      "type": "[1,2] shift of a group"
    },
    {
      "product": "C=C.FC1BO1",
      "barrier": 32.5,
      "reaction_energy": 17.9,
      "error": 0.4,
      "type": "loss of ethylene"
    },
    {
      "product": "BC(F)OC=C",
      "barrier": 37.3,
      "reaction_energy": 24.9,
      "error": 0.5
    }
  ]
}

{
  "reactant": "C[C@@H](F)[C@]1(O)CCO1",
  "reactions_kcal_mol": [
    {
      "product": "CC(F)C(=O)CCO",
      "barrier": 39.4,
      "reaction_energy": -12.7,
      "error": 0.6
    },
    {
      "product": "C=C(O)C(C)F.C=O",
      "barrier": 58.4,
      "reaction_energy": 18.6,
      "error": 0.6,
      "type": "retro-[2+2] cycloaddition"
    },
    {
      "product": "C=C.CC(F)C(=O)O",
      "barrier": 74.5,
      "reaction_energy": -3.0,
      "error": 0.6,
      "type": "retro-[2+2] cycloaddition"
    },
    {
      "product": "CCOC(=O)C(C)F",
      "barrier": 78.6,
      "reaction_energy": -21.5,
      "error": 0.6
    }
  ]
}

{
  "reactant": "CC([CH+]F)C(C)(C)C",
  "reactions_kcal_mol": [
    {
      "product": "C.C/C(=C\\F)[C+](C)C",
      "barrier": 36.4,
      "reaction_energy": -7.2,
      "error": 0.6,
      "type": "loss of methane"
    }
  ]
}

{
  "reactant": "CC(O)(C=S)OF",
  "reactions_kcal_mol": [
    {
      "product": "CC(O)(F)OC=S",
      "barrier": 26.0,
      "reaction_energy": -90.5,
      "error": 0.5
    },
    {
      "product": "CC(=O)O.FC=S",
      "barrier": 26.6,
      "reaction_energy": -83.3,
      "error": 2.1,
      "type": "loss of acetic acid"
    },
    {
      "product": "C[C@@]1(O)O[C@H]1SF",
      "barrier": 36.9,
      "reaction_energy": -50.0,
      "error": 2.1
    },
    {
      "product": "CC(=O)C=S.OF",
      "barrier": 47.4,
      "reaction_energy": 14.0,
      "error": 0.5
    }
  ]
}

{
  "reactant": "OC1N=CP[SiH2]1",
  "reactions_kcal_mol": [
    {
      "product": "O[SiH2]/C=N\\C=P",
      "barrier": 34.8,
      "reaction_energy": -10.9,
      "error": 0.5
    },
    {
      "product": "C1=NC=P[SiH2]1.O",
      "barrier": 41.4,
      "reaction_energy": 9.8,
      "error": 0.4,
      "type": "loss of water"
    },
    {
      "product": "N=CP[SiH2]C=O",
      "barrier": 47.4,
      "reaction_energy": 13.3,
      "error": 0.5
    },
    {
      "product": "[C-]#[N+]C(O)[SiH2]P",
      "barrier": 57.5,
      "reaction_energy": 18.2,
      "error": 0.4
    },
    {
      "product": "OC1NC=P[SiH2]1",
      "barrier": 60.1,
      "reaction_energy": -7.0,
      "error": 0.4
    }
  ]
}

{
  "reactant": "C=CC(=O)F",
  "reactions_kcal_mol": [
    {
      "product": "O=C=CCF",
      "barrier": 64.0,
      "reaction_energy": 19.0,
      "error": 0.4,
      "type": "[1,3] shift of a group"
    },
    {
      "product": "FC1=CCO1",
      "barrier": 64.4,
      "reaction_energy": 41.4,
      "error": 0.4,
      "type": "ring closure (ring of 4)"
    },
    {
      "product": "C=C=C=O.F",
      "barrier": 67.0,
      "reaction_energy": 47.7,
      "error": 0.4,
      "type": "loss of hydrogen fluoride"
    },
    {
      "product": "O=C1CC1F",
      "barrier": 74.9,
      "reaction_energy": 46.3,
      "error": 0.4
    },
    {
      "product": "C=C=C(O)F",
      "barrier": 83.8,
      "reaction_energy": 42.9,
      "error": 0.3,
      "type": "[1,3] hydrogen shift"
    }
  ]
}

{
  "reactant": "CCC(C)OC(=N)Cl",
  "reactions_kcal_mol": [
    {
      "product": "C=CCC.NC(=O)Cl",
      "barrier": 41.5,
      "reaction_energy": 3.6,
      "error": 0.6
    },
    {
      "product": "C/C=C/C.NC(=O)Cl",
      "barrier": 41.9,
      "reaction_energy": 1.1,
      "error": 0.6
    },
    {
      "product": "C/C=C\\C.NC(=O)Cl",
      "barrier": 42.3,
      "reaction_energy": 2.2,
      "error": 0.6
    },
    {
      "product": "CCC(C)OC#N.Cl",
      "barrier": 43.8,
      "reaction_energy": 18.4,
      "error": 0.6,
      "type": "loss of hydrogen chloride"
    },
    {
      "product": "CCC(C)NC(=O)Cl",
      "barrier": 51.3,
      "reaction_energy": -19.6,
      "error": 0.6,
      "type": "[1,3] shift of a group"
    },
    {
      "product": "C=CCC.N=C(O)Cl",
      "barrier": 58.4,
      "reaction_energy": 20.3,
      "error": 0.6
    }
  ]
}

{
  "reactant": "C=C=CC(C)(C)C#C/C=C/O",
  "reactions_kcal_mol": [
    {
      "product": "C=C=C1/C(=C/C=C/O)C1(C)C",
      "barrier": 75.0,
      "reaction_energy": 7.2,
      "error": 2.1
    }
  ]
}